Calculated barriers (gas phase, electronic energies; closed-shell steps only)

From OC1(O)NCSC1P

| product | barrier (kcal/mol) |
|---|---|
| O.O=C1NCSC1P | 38.1 ± 0.6 |
| NCSC(P)C(=O)O | 39.6 ± 0.6 |
| OC(O)(C=P)NCS | 50.6 ± 0.6 |
| C=NC(O)(O)C(P)S | 50.9 ± 0.6 |
| O.OC1=NCSC1P | 53.9 ± 0.6 |
| O=C(O)NCSCP | 55.5 ± 0.6 |

From O=CC1(C(F)(Cl)N=O)CC1

| product | barrier (kcal/mol) |
|---|---|
| O=[N+]1CC/C(=C\[O-])C1(F)Cl | 39.9 ± 0.7 |
| CCC(=C=O)C(F)(Cl)N=O | 62.0 ± 2.1 |

From C=C1[C@@H](C)N[C@H]1N=S

| product | barrier (kcal/mol) |
|---|---|
| C#CC(C)N/C=N/S | 33.9 ± 2.1 |
| C=C1/C(=[NH+]\[S-])NC1C | 38.2 ± 2.1 |
| C[C@H]1NC2=NSC[C@H]21 | 45.5 ± 2.1 |

From CCN(O)[C@]1(C)N[C@H]1C

| product | barrier (kcal/mol) |
|---|---|
| CC/N=C(/C)NC(C)O | 57.2 ± 0.7 |
| C/C=N/[C@]1(C)N[C@H]1C.O | 64.4 ± 0.6 |
| C=CC(C)(N)N(O)CC | 73.8 ± 0.6 |
| C[C@H](O)N[C@]1(C)N[C@H]1C | 87.3 ± 0.6 |